Calculated reactions and barriers (gas phase, electronic energies; products apart; closed-shell steps only)

reactant: COC/[O+]=C(\[CH:2]=[CH:1]\[C:4](C)(C)[CH3:5])[CH3:3]
product: COCOC([CH2:2][CH:1]([C+:4](C)C)[CH3:5])=[CH2:3]
bonds: broken C3–H6, C4–C5; formed C1–C5, C2–H6
reaction energy: +30.8 ± 0.5 kcal/mol
barrier: 74.4 ± 0.6 kcal/mol


reactant: C[CH2:1][C:2]#CN
product: C/[CH:1]=[CH:2]\[C]N
bonds: broken C1–H3; formed C2–H3
reaction energy: +13.2 ± 0.3 kcal/mol
barrier: 67.7 ± 0.3 kcal/mol

reactant: CC[C:1]#C[NH2:2]
product: CC[CH:1]=C=[NH:2]
bonds: broken N2–H3; formed C1–H3
reaction energy: -11.2 ± 0.3 kcal/mol
barrier: 74.2 ± 0.4 kcal/mol

reactant: NC#[C:2]C[CH3:1]
product: N[C][CH:2]1C[CH2:1]1
bonds: broken C1–H3; formed C1–C2, C2–H3
reaction energy: +20.2 ± 0.3 kcal/mol
barrier: 77.0 ± 0.4 kcal/mol

reactant: N[C:3]#[C:2]C[CH3:1]
product: N[CH:3]=[C:2]1C[CH2:1]1
bonds: broken C1–H4; formed C1–C2, C3–H4
reaction energy: +2.2 ± 0.3 kcal/mol
barrier: 83.9 ± 2.0 kcal/mol

reactant: C[CH2:1]C#[C:2]N
product: C[CH:1]=C=[CH:2]N
bonds: broken C1–H3; formed C2–H3
reaction energy: -2.0 ± 0.3 kcal/mol
barrier: 84.2 ± 0.3 kcal/mol

reactant: C[CH2:1]C#C[NH2:2]
product: C[CH:1]=C=C=[NH:2].[H:3][H:4]
bonds: broken C1–H3, N2–H4; formed H3–H4
reaction energy: +35.9 ± 0.4 kcal/mol
barrier: 86.9 ± 0.3 kcal/mol